Calculated reactions, lowest barriers found (electronic energies, gas phase; products apart; closed-shell steps only; from a machine-learned potential)

**CP(C)CC(=O)Cc1cccs1**
- CP(C)[C@H]1C(=O)C[C@@]12C=CCS2: Ea = 67 ± 1 kcal/mol; energy change 22 ± 1 kcal/mol
- CP(C)CC1=C[C@H]2SC=C[C@H]2O1: Ea = 68 ± 1 kcal/mol; energy change 18 ± 1 kcal/mol
- C.C/P=C\C(=O)Cc1cccs1: Ea = 80 ± 1 kcal/mol; energy change 25 ± 1 kcal/mol
- C=PC.CC(=O)Cc1cccs1: Ea = 93 ± 1 kcal/mol; energy change 30 ± 1 kcal/mol
- CP(C)CC(=O)C=C=C/C=C\S: Ea = 95 ± 1 kcal/mol; energy change 46 ± 1 kcal/mol
- CP(C)CC(=O)CC=C=CC=S: Ea = 103 ± 1 kcal/mol; energy change 46 ± 1 kcal/mol

**C#CCCC(=O)CB(O)O**
- C#CC/C=C(\O)CB(O)O: Ea = 77 ± 1 kcal/mol; energy change 11 ± 1 kcal/mol
- OB(O)CC1(O)C=C=CC1: Ea = 85 ± 1 kcal/mol; energy change 43 ± 2 kcal/mol
- C=C1CC1C(=O)CB(O)O: Ea = 91 ± 1 kcal/mol; energy change 0 ± 1 kcal/mol
- C#CCC=C=O.CB(O)O: Ea = 92 ± 1 kcal/mol; energy change 33 ± 1 kcal/mol

**C=CCC(=O)CP(=O)(OC)OC**
- C=C/C=C1/CP(O)(OC)(OC)O1: Ea = 42 ± 1 kcal/mol; energy change 26 ± 1 kcal/mol
- C=CC/C(O)=C/P(=O)(OC)OC: Ea = 59 ± 1 kcal/mol; energy change -1 ± 1 kcal/mol
- C=CC.COP(=O)(C=C=O)OC: Ea = 67 ± 1 kcal/mol; energy change 22 ± 1 kcal/mol
- COP1(OC)=CC(=O)CCCO1: Ea = 69 ± 1 kcal/mol; energy change 19 ± 1 kcal/mol

**CC(=O)CC(C)(C)C**
- C=C(C)C.C=C(C)O: Ea = 61 ± 1 kcal/mol; energy change 33 ± 1 kcal/mol
- C=C(O)CC(C)(C)C: Ea = 68 ± 1 kcal/mol; energy change 11 ± 1 kcal/mol
- C/C(O)=C/C(C)(C)C: Ea = 72 ± 1 kcal/mol; energy change 12 ± 1 kcal/mol
- C[C@H]1O[C@@H]1C(C)(C)C: Ea = 86 ± 2 kcal/mol; energy change 23 ± 1 kcal/mol
- C.CC(C)(C)C=C=O: Ea = 88 ± 1 kcal/mol; energy change 25 ± 1 kcal/mol
- C=C(C)OC(C)(C)C: Ea = 89 ± 2 kcal/mol; energy change 19 ± 1 kcal/mol
- C=C=O.CC(C)(C)C: Ea = 91 ± 1 kcal/mol; energy change 26 ± 1 kcal/mol

**CC(=O)C[Si](C)(C)C**
- C/C(O)=C/[Si](C)(C)C: Ea = 62 ± 1 kcal/mol; energy change 11 ± 1 kcal/mol
- C/C(O)=C\[Si](C)(C)C: Ea = 67 ± 1 kcal/mol; energy change 11 ± 1 kcal/mol
- C=C(O)C[Si](C)(C)C: Ea = 67 ± 1 kcal/mol; energy change 13 ± 1 kcal/mol
- C.CC(=O)C=[Si](C)C: Ea = 76 ± 1 kcal/mol; energy change 45 ± 1 kcal/mol
- C=C=O.C[Si](C)(C)C: Ea = 78 ± 1 kcal/mol; energy change 29 ± 1 kcal/mol
- CC1(O)C[Si](C)(C)C1: Ea = 80 ± 2 kcal/mol; energy change 19 ± 1 kcal/mol
- C.C[Si](C)(C)C=C=O: Ea = 90 ± 1 kcal/mol; energy change 19 ± 1 kcal/mol
- C=[Si](C)C.CC(C)=O: Ea = 91 ± 1 kcal/mol; energy change 55 ± 1 kcal/mol
- C.C=[Si](C)CC(C)=O: Ea = 96 ± 1 kcal/mol; energy change 54 ± 1 kcal/mol

**CC(C)CC(=O)CC(=O)O**
- C=C(O)CC(C)C.O=C=O: Ea = 27 ± 1 kcal/mol; energy change 4 ± 1 kcal/mol
- C=C(C)C.O=CCC(=O)O: Ea = 74 ± 1 kcal/mol; energy change 29 ± 1 kcal/mol
- CC(=O)CC(C)C.O=C=O: Ea = 76 ± 1 kcal/mol; energy change -7 ± 1 kcal/mol
- CC1(C)CC(=O)CC1(O)O: Ea = 83 ± 1 kcal/mol; energy change 5 ± 1 kcal/mol
- CC(C)CC(=O)C=C=O.O: Ea = 84 ± 1 kcal/mol; energy change 30 ± 1 kcal/mol

**C#CCCC(=O)CC=C**
- CC1C=C=CCC(=O)C1: Ea = 47 ± 1 kcal/mol; energy change -9 ± 1 kcal/mol
- C=CCC1(O)C=C=CC1: Ea = 81 ± 1 kcal/mol; energy change 44 ± 2 kcal/mol

**C#CCCC(=O)CN**
- C=C=COC(=C)CN: Ea = 54 ± 1 kcal/mol; energy change 24 ± 1 kcal/mol
- C#CCC/C(O)=C\N: Ea = 69 ± 1 kcal/mol; energy change 11 ± 1 kcal/mol
- C#CC/C=C(\O)CN: Ea = 72 ± 1 kcal/mol; energy change 9 ± 1 kcal/mol
- NCC1(O)C=C=CC1: Ea = 81 ± 1 kcal/mol; energy change 45 ± 2 kcal/mol